Calculated barriers (gas phase, electronic energies; relative to separate molecules; from a machine-learned potential, ±2 kcal/mol)

NC1=C=CC=N1.O=NC1=COC1

| product | barrier (kcal/mol) |
|---|---|
| NC1=NC=CC12ON2C1=COC1 | -1.1 |